Computed reactions and their energies (gas phase, electronic energies; reactants and products apart; closed-shell steps only)

C/N=C/OC.CNC
1. C/N=C/N(C)C.CO; ΔE = -0.15 ± 0.02 eV
2. CO[CH-][NH+](C)N(C)C; ΔE = +3.32 ± 0.02 eV  (addition)

C=NCCCO.c1ccoc1
1. OCC/C=N/CC1C=COC1; ΔE = -0.35 ± 0.03 eV  (addition)
2. OCCC/N=C/C1C=CCO1; ΔE = -0.17 ± 0.03 eV  (addition)
3. C=NCCCOC1CC=CO1; ΔE = -0.16 ± 0.03 eV  (addition)
4. C=NCCCOC1C=COC1; ΔE = +0.16 ± 0.03 eV  (addition)

C=N/C(C)=C/P.O[C@@]1(Cl)C[C@@H]1F
1. C/C(=C\P)NCCl.O=C1CC1F; ΔE = +0.11 ± 0.04 eV
2. C/N=C(/C)[C@@H](P)[C@@H]1[C@H](F)[C@]1(O)Cl; ΔE = -1.02 ± 0.04 eV  (addition)

CCO[C@@](C)(N)[C@H]1CCO1
1. CC(=N)C1CCO1.CCO; ΔE = +0.68 ± 0.03 eV  (loss of ethanol)
2. C=C(N)C1CCO1.CCO; ΔE = +0.75 ± 0.03 eV  (loss of ethanol)
3. C=CC(C)(N)OCC.C=O; ΔE = +0.53 ± 0.03 eV  (retro-[2+2] cycloaddition)
4. C=C.CCOC(C)(N)C=O; ΔE = +0.33 ± 0.03 eV  (retro-[2+2] cycloaddition)
5. CC[C@H]1O[C@@H](C)O[C@@]1(C)N; ΔE = -1.29 ± 0.03 eV

Cc1ccc(C/N=C\CCO)cc1
1. C=C/N=C/c1ccc(C)cc1.CO; ΔE = +0.70 ± 0.04 eV  (loss of methanol)
2. CC1=CC/C(=C/N=C\CCO)C=C1; ΔE = +1.10 ± 0.04 eV  ([1,3] hydrogen shift)
3. C/C=N\Cc1ccc(C)cc1.C=O; ΔE = +0.83 ± 0.04 eV  (loss of formaldehyde)

COc1ccc(C2C=COC=C2)cc1
1. C1=CC(c2ccccc2)C=CO1.C=O; ΔE = +0.56 ± 0.02 eV  (loss of formaldehyde)

C=CN(C)C.C=NCP(C)C
1. CN(C)C1CCP(C)CNC1; ΔE = -1.17 ± 0.03 eV
2. C/N=C\CCN(C)CP(C)C; ΔE = -0.76 ± 0.03 eV

CC1=C(C)C(C)(C)C=C1
1. CC1=CC=C(C)C1(C)C; ΔE = -0.04 ± 0.02 eV  ([1,5] shift of a group)
2. CC1=CC(C)C(C)=C1C; ΔE = -0.07 ± 0.02 eV  ([1,5] shift of a group)
3. CC1=C[C@@H]2C[C@]2(C)[C@H]1C; ΔE = +0.50 ± 0.02 eV
4. CC1(C)CC=C2CC21C; ΔE = +2.22 ± 0.02 eV